Calculated reactions and barriers (gas phase, no zero-point energy; products apart; closed-shell steps only; ±3 kJ/mol)

reactant: C1CC2[CH:2]=C([CH3:1])[C:4]2=[N:3]N1
product: C1C[C@H]2[C@@H:2]3C(=[CH2:1])[C@:4]23[NH:3]N1
bonds: broken C1-H5; formed C2-C4, N3-H5
reaction energy: 159 kJ/mol
barrier: 290 kJ/mol

reactant: CC1=CC2[CH2:1][CH2:2][NH:3]N=[C:4]12
product: CC1=C[C@H]([CH:1]=[CH2:2])[C@H:4]1N=[NH:3]
bonds: broken C1-H5, C2-N3; formed C4-H5
reaction energy: 74 kJ/mol
barrier: 345 kJ/mol

reactant: CC1=C[CH:1]2C1=N[NH:4][CH2:3][CH2:2]2
product: CC1=C[CH:1]=C1N=[NH:4].[CH2:2]=[CH2:3]
bonds: broken C1-C2, C3-N4
reaction energy: 342 kJ/mol
barrier: 347 kJ/mol

reactant: CC1=C[CH:1]2C1=NN[CH2:3][CH2:2]2
product: CC1=C[CH2:1]/C1=N\N[CH:3]=[CH2:2]
bonds: broken C1-C2, C3-H4; formed C1-H4
reaction energy: 50 kJ/mol
barrier: 366 kJ/mol

reactant: CC1=CC2C1=N[NH:3][CH2:2][CH2:1]2
product: CC1=CC([CH3:1])/C1=N\[N:3]=[CH2:2]
bonds: broken C1-C2, N3-H4; formed C1-H4
reaction energy: 24 kJ/mol
barrier: 431 kJ/mol